Lowest calculated barriers found (gas phase, no zero-point energy; relative to the pair in contact; products in contact; closed-shell steps only; from a machine-learned potential, ±0.03 eV)

**C=NCc1ccccc1.[Br-]**
  Brc1ccccc1.C=N[CH2-]   ΔE 3.38 eV, activation energy 3.86 eV  (substitution at carbon)
**C=NCNC(C)=O.[Br-]**
  C=NCBr.CC(=N)[O-]   ΔE 2.01 eV, activation energy 2.25 eV  (substitution at carbon)